[1,2] shift of a group: 10 computed examples (electronic energies, gas phase; closed-shell steps only; machine-learned potential)

(barrier, reaction energy; kcal/mol)
CN(C)C(C[N+](=O)[O-])N=O>>CN(C)C(CON=O)N=O  67.1 ± 0.7  2.5 ± 0.7
O=[N+]([O-])COP(=O)([O-])O>>O=NOCOP(=O)([O-])O  34.9 ± 0.6  3.3 ± 0.6
COC(=O)CBC(C)=O>>COC(=O)C[BH-](C)C#[O+]  15.5 ± 0.6  -14.1 ± 0.6
O=NC([SiH3])Cc1ccncc1>>[O-]/[N+]([SiH3])=C\Cc1ccncc1  17.5 ± 0.8  -15.8 ± 0.8
C/[B-](C#[O+])=C\F>>CC(=O)/B=C/F  49.0 ± 0.4  40.9 ± 0.4
CC(N=O)N(C)C>>CN([O-])C=[N+](C)C  49.1 ± 0.5  -4.9 ± 0.5
CSC#CN1NCS1>>CSC#C/N=S1/CN1  22.5 ± 2.1  -4.2 ± 0.6
C[C@H]1P(#[N+][O-])[C@]1(C)F>>C[C@H]1[N+]([O-])=P[C@]1(C)F  28.3 ± 2.1  -20.9 ± 2.1
CC(N=O)S(C)(=O)=O>>C/C=[N+](/[O-])S(C)(=O)=O  41.3 ± 2.1  0.4 ± 0.6
COCBC[N+](=O)[O-]>>COCBCON=O  67.7 ± 0.6  4.7 ± 0.6